Calculated reactions (gas phase, electronic energies; reactants and products apart; closed-shell steps only; from a machine-learned potential, ±2 kJ/mol)

C1C[BH:1]1.ClCO[c:2]1cn[n:3][nH]1>>ClCO[C:2]1([B:1]2CC2)C=N[NH:3]N1
broken B1-H4; formed B1-C2, H4-N3
barrier 187 kJ/mol, ΔE -5 kJ/mol

N#Cc1cc[c:1]([SiH2]C[CH2:3]C#[N:4])[cH:2]c1>>N#CC1=C[C@@H:2]2[C@@H:1](C=C1)[SiH2]C[CH:3]=C=[N:4]2
broken C3-H5; formed C1-H5, C2-N4
barrier 325 kJ/mol, ΔE +237 kJ/mol

N#Cc1c[cH:2]c([SiH2]CC[C:3]#[N:4])c[cH:1]1>>N#CC1=C[C@@H:2]2C3=C[C@H:1]1[C:3](=[N:4]2)CC[SiH2]3
formed C1-C3, C2-N4
barrier 359 kJ/mol, ΔE +305 kJ/mol

C/C=C/C(=[O:1])[OH:2].CO[C:3]#[N:4]>>C/C=C/C([O:1][C:3](OC)=[NH:4])=[O:2]
broken O2-H5; formed O1-C3, H5-N4
barrier 58 kJ/mol, ΔE -82 kJ/mol

C1NPC[C:2]1([CH3:1])[F:3]>>C1NPC[C:2]1=[CH2:1].[FH:3]
broken C1-H4, C2-F3; formed F3-H4
barrier 251 kJ/mol, ΔE +81 kJ/mol

C[C:1]1([F:2])CNP[CH2:3]1>>C[C:1]1=[CH:3]PNC1.[FH:2]
broken C1-F2, C3-H4; formed F2-H4
barrier 252 kJ/mol, ΔE +66 kJ/mol

C[C:1]1([F:2])CPN[CH2:3]1>>C[C:1]1=[CH:3]NPC1.[FH:2]
broken C1-F2, C3-H4; formed F2-H4
barrier 252 kJ/mol, ΔE +54 kJ/mol

CC1(F)C[NH:1][PH:2][CH2:3]1>>CC(F)(C[NH2:1])[CH:3]=[PH:2]
broken N1-P2, C3-H4; formed N1-H4
barrier 271 kJ/mol, ΔE +109 kJ/mol

C[C:1]1([F:2])CP[NH:3]C1>>C[C:1]12CP[N:3]1C2.[FH:2]
broken C1-F2, N3-H4; formed C1-N3, F2-H4
barrier 296 kJ/mol, ΔE +190 kJ/mol

C[C:1]1([F:2])CN[PH:3][CH2:4]1>>C[C:1](CN[PH:3][F:2])=[CH2:4]
broken C1-F2, P3-C4; formed F2-P3
barrier 309 kJ/mol, ΔE -27 kJ/mol